Isomers by computed energy, kcal/mol (gas phase, electronic energies; best shapes found; from a machine-learned potential, ±0.7 kcal/mol)

isomer,energy
NCC(CC(F)F)[N+](=O)[O-],0.0
NCC(CC(F)F)ON=O,1.6
NC/C(CC(F)F)=[N+](\[O-])O,11.2
NC/C(CC(F)F)=[N+](/[O-])O,11.9